Easiest reactions found, calculated (gas phase, no zero-point energy; reactants and products apart; from a machine-learned potential, ±3 kJ/mol)

**C#COCN=O.FC1=CSCN1**
* C=C(OCN=O)C1SCN=C1F, barrier 105 kJ/mol   ΔE = -268 kJ/mol
* O=NCO/C=C/C1SCN=C1F, barrier 125 kJ/mol   ΔE = -259 kJ/mol
**CC(Cl)=C=CO.CC(F)C#N**
* CC(F)=C=NC(O)/C=C(/C)Cl, barrier 151 kJ/mol   ΔE = -25 kJ/mol
**CCC(S)(C=O)N=C=O**
* CCC1=NC(=O)OC1S, barrier 100 kJ/mol   ΔE = -32 kJ/mol
* CC[C@@]1(N=C=O)S[C@H]1O, barrier 159 kJ/mol   ΔE = 27 kJ/mol
* CC[C@@]12NC(=O)O[C@@H]1S2, barrier 182 kJ/mol   ΔE = -39 kJ/mol
* CCC(=S)C=O.N#CO, barrier 232 kJ/mol   ΔE = 165 kJ/mol
* C/C=C(/S)C=O.N#CO, barrier 248 kJ/mol   ΔE = 164 kJ/mol